Calculated reaction path (gas phase, no zero-point energy; from a machine-learned potential, ±1.5 kcal/mol)

C/C(=C/[SiH3])P(C)C#COSCl → C/C(=C/[SiH3])P(C)#CC#[O+].[S-]Cl (dissociation)

21
reactant, positions in Å
C 1.15 -1.31 0.07
C 0.16 -0.48 0.83
C -0.04 -0.59 2.15
Si -1.22 0.44 3.18
P -0.88 0.75 -0.06
C -1.85 -0.35 -1.17
C 0.29 1.38 -1.22
C 1.07 1.89 -1.99
O 1.95 2.42 -2.80
S 2.45 1.44 -4.06
Cl 3.63 0.12 -3.10
H 1.89 -0.68 -0.41
H 1.66 -2.00 0.75
H 0.66 -1.90 -0.71
H 0.55 -1.34 2.68
H -0.87 1.87 3.15
H -2.62 0.28 2.74
H -1.12 -0.05 4.57
H -2.43 0.28 -1.85
H -2.54 -0.93 -0.56
H -1.22 -1.02 -1.75

21
transition state, 9.4 kcal/mol above the reactant
C 1.36 -1.30 0.14
C 0.30 -0.50 0.85
C 0.12 -0.52 2.18
Si -1.13 0.47 3.14
P -0.83 0.55 -0.13
C -1.70 -0.67 -1.19
C 0.20 1.36 -1.24
C 0.75 2.23 -1.95
O 1.37 2.95 -2.72
S 2.58 1.81 -4.05
Cl 2.05 0.07 -3.29
H 2.06 -0.64 -0.37
H 1.91 -1.91 0.85
H 0.92 -1.96 -0.61
H 0.78 -1.17 2.75
H -0.90 1.92 3.00
H -2.51 0.16 2.73
H -0.98 0.10 4.56
H -2.34 -0.13 -1.88
H -2.32 -1.30 -0.55
H -1.01 -1.29 -1.76

21
product, 8.0 kcal/mol relative to the reactant
C 1.59 -1.12 0.16
C 0.44 -0.45 0.85
C 0.17 -0.57 2.16
Si -1.22 0.27 3.08
P -0.68 0.59 -0.15
C -1.80 -0.61 -0.95
C 0.23 1.33 -1.35
C 0.69 2.27 -2.08
O 1.19 3.05 -2.81
S 2.56 1.59 -4.47
Cl 1.92 0.05 -3.41
H 2.26 -0.38 -0.27
H 2.15 -1.74 0.87
H 1.24 -1.75 -0.65
H 0.82 -1.23 2.73
H -1.00 1.73 3.16
H -2.52 0.01 2.43
H -1.26 -0.29 4.45
H -2.43 -0.08 -1.66
H -2.43 -1.06 -0.18
H -1.24 -1.39 -1.46

Bond lengths, start to saddle to product (Å; atoms in order): O9–S10 1.67, 2.13, 2.59